Lowest calculated barriers found (gas phase, no zero-point energy; products apart; closed-shell steps only; machine-learned potential, ±2 kJ/mol)

C=C/C(C/C(C)=C/C)=N/C
→ C=N/C(=C\C)C/C(C)=C/C: barrier 300 kJ/mol   ΔE 12 kJ/mol  ([1,5] hydrogen shift)

CC(F)COC#N
→ C=C(C)F.N=C=O: barrier 168 kJ/mol   ΔE -47 kJ/mol  (loss of isocyanic acid)
→ C=C(C)F.N#CO: barrier 266 kJ/mol   ΔE 56 kJ/mol
→ CC(F)CN=C=O: barrier 270 kJ/mol   ΔE -114 kJ/mol  ([1,3] shift of a group)
→ C=CCOC#N.F: barrier 270 kJ/mol   ΔE 66 kJ/mol  (loss of hydrogen fluoride)
→ C/C=C\OC#N.F: barrier 276 kJ/mol   ΔE 60 kJ/mol  (loss of hydrogen fluoride)
→ C/C=C/OC#N.F: barrier 278 kJ/mol   ΔE 57 kJ/mol  (loss of hydrogen fluoride)
→ N=C1CC(F)CO1: barrier 353 kJ/mol   ΔE -81 kJ/mol